Isomers by computed energy, kJ/mol (gas phase, no zero-point energy; best shapes found)

isomer,energy
C=NC(CO)OC,0
COC/N=C\CO,22 ± 2
COCNC1CO1,60 ± 2

---

isomer,energy
C[C@@H]1C[C@@H](C=O)C1,0
CC1C=C(CO)C1,62 ± 1
C[C@@H]1C[C@]2(CO2)C1,88 ± 1

---

isomer,energy
C=CCOC(=O)/C=C(\C)[O-],0
CC(=O)[C@H]1C[C@@H]([O-])CC1=O,41 ± 2
C/C([O-])=C\C(=O)CC1CO1,63 ± 2
CC(=O)C/C([O-])=C/C1CO1,115 ± 2
CC(=O)C1CO[CH-]CC1=O,212 ± 2
CC(=O)CC(=O)CC1[CH-]O1,267 ± 2

---

isomer,energy
CN/C(S)=N/SC(=O)Cl,0
CNC(=S)NOC(=S)Cl,165 ± 3
CN/C(S)=N/OC(=S)Cl,178 ± 3
CN/C(=N/O)SC(=S)Cl,185 ± 3
CNC(=S)N1OC1(S)Cl,216 ± 3
C/N=C(\S)NOC(=S)Cl,219 ± 3
C[NH2+]/C([S-])=N/OC(=S)Cl,234 ± 3

---

isomer,energy
C[C@H]1SCC[C@@H]1CN,0
C[C@@H](S)[C@@H]1CCNC1,38 ± 2
C[C@H]1S[C@@H](C)[C@@H]1CN,51 ± 2
C=C[C@H](CN)[C@@H](C)S,80 ± 2

---

isomer,energy
CC/C(=C(/C)C#CN)C1CS1,0
CC/C(CC=S)=C(/C)C#CN,12 ± 3
C=C(C#CN)/C(=C/CS)CC,19 ± 3
CC[C@@]1(C(C)=C=CN)[C@H]2S[C@H]21,110 ± 3